Computed reactant, transition state and product (gas phase, electronic energies; from a machine-learned potential, ±2 kJ/mol)

CCC(C)(C)CCl → CCCC(C)(C)Cl

20
reactant, positions in Å
C -0.10 -0.84 1.36
C -0.40 -0.19 0.01
C -1.89 0.11 -0.10
C 0.37 1.14 -0.13
C 1.89 1.06 -0.11
C 0.04 -1.10 -1.13
Cl -0.81 -2.67 -1.16
H 0.95 -1.12 1.45
H -0.71 -1.73 1.50
H -0.33 -0.14 2.17
H -2.12 0.57 -1.06
H -2.48 -0.79 0.00
H -2.19 0.81 0.68
H 0.05 1.63 -1.06
H 0.03 1.79 0.69
H 2.26 0.56 0.78
H 2.28 0.54 -0.98
H 2.32 2.06 -0.12
H 1.10 -1.35 -1.05
H -0.15 -0.64 -2.09

20
transition state, 269 kJ/mol above the reactant
C -0.16 -0.79 1.50
C -0.61 -0.32 0.16
C -2.00 0.18 0.03
C 0.59 1.05 -0.49
C 2.09 1.00 -0.33
C 0.11 -0.66 -0.97
Cl -1.08 -3.02 -0.94
H 0.91 -0.98 1.53
H -0.66 -1.75 1.63
H -0.46 -0.11 2.29
H -2.16 0.68 -0.92
H -2.62 -0.72 0.03
H -2.29 0.83 0.85
H 0.23 1.54 -1.39
H 0.13 1.57 0.36
H 2.38 0.38 0.52
H 2.57 0.60 -1.22
H 2.47 2.00 -0.16
H 1.01 -1.23 -0.88
H -0.34 -0.56 -1.94

20
product, -12 kJ/mol relative to the reactant
C -0.71 -1.16 1.55
C -0.79 -0.97 0.05
C -2.01 -0.15 -0.34
C 0.84 1.01 -0.12
C 2.15 1.47 -0.73
C 0.50 -0.41 -0.54
Cl -1.01 -2.63 -0.67
H 0.14 -1.79 1.82
H -1.62 -1.63 1.93
H -0.60 -0.19 2.04
H -2.05 -0.01 -1.42
H -2.92 -0.66 -0.02
H -1.97 0.82 0.14
H 0.04 1.69 -0.44
H 0.90 1.08 0.97
H 2.98 0.85 -0.38
H 2.12 1.40 -1.82
H 2.38 2.50 -0.47
H 1.32 -1.08 -0.26
H 0.42 -0.46 -1.63

Bond lengths, start to saddle to product (Å; atoms in order): C2–C4 1.54, 1.94, 2.57; C6–Cl7 1.79, 2.64, 2.68; C2–Cl7 2.78, 2.95, 1.82; C4–C6 2.48, 1.84, 1.53


COC[N+]#CCN → C=O.C[NH2+]CC#N (loss of formaldehyde)

16
reactant, positions in Å
C 0.56 -1.60 1.76
C -0.30 -0.74 0.91
N -0.92 -0.07 0.22
N 1.81 -1.80 1.07
H -0.00 -2.52 1.93
H 0.66 -1.10 2.71
H 1.96 -2.76 0.80
H 2.60 -1.46 1.60
C -1.65 0.92 -0.66
O -0.89 2.01 -0.84
C 0.15 1.85 -1.82
H -1.88 0.35 -1.56
H -2.55 1.17 -0.10
H -0.28 1.55 -2.78
H 0.62 2.82 -1.92
H 0.88 1.12 -1.49

16
transition state, 110 kJ/mol above the reactant
C 1.05 -1.32 1.43
C -0.42 -1.23 1.38
N -1.55 -1.06 1.22
N 1.60 -0.77 0.17
H 1.35 -2.35 1.60
H 1.40 -0.73 2.27
H 1.73 -1.51 -0.51
H 2.52 -0.37 0.35
C -2.09 1.63 -1.27
O -0.91 1.82 -1.52
C 0.30 0.65 -0.76
H -2.41 0.80 -0.63
H -2.83 2.31 -1.69
H 1.08 0.90 -1.46
H 0.27 1.16 0.19
H -0.33 -0.20 -0.93

16
product, -27 kJ/mol relative to the reactant
C 0.99 -1.00 1.31
C -0.44 -1.18 1.08
N -1.56 -1.33 0.86
N 1.67 -0.62 0.03
H 1.43 -1.93 1.68
H 1.17 -0.21 2.03
H 1.44 -1.31 -0.68
H 2.68 -0.67 0.17
C -2.91 1.02 -1.11
O -1.71 1.19 -1.14
C 1.30 0.75 -0.47
H -3.34 0.10 -0.71
H -3.60 1.79 -1.47
H 1.84 0.92 -1.39
H 1.59 1.47 0.29
H 0.22 0.77 -0.64

Bond lengths, start to saddle to product (Å; atoms in order): N3–C9 1.51, 3.71, 3.35; O10–C11 1.44, 1.84, 3.11; N4–C11 4.94, 2.14, 1.50